Calculated reactions, lowest barriers found (gas phase, electronic energies; reactants and products apart; from a machine-learned potential, ±0.04 eV)

Start: CC1=C(S)CO1.O=C1NSCO1
1. CC1=C(SC2(O)NSCO2)CO1; Ea = 1.29 eV, ΔE = 0.03 eV  (addition)
2. CC1=C(S)CO1.OC1=NSCO1; Ea = 1.31 eV, ΔE = 0.37 eV  (hydrogen shift, carried by another molecule)
3. C=C=C(S)CO.OC1=NSCO1; Ea = 2.11 eV, ΔE = 0.58 eV

Start: N#CC1=NNS1.N/C=C/NO
1. N#C[C@]1([C@@H](C=N)NO)NNS1; Ea = 0.97 eV, ΔE = -0.44 eV  (addition)
2. N=CC(NO)C(=N)C1=NNS1; Ea = 1.11 eV, ΔE = -0.82 eV  (addition)
3. N=CC(/N=C/C1=NNS1)NO; Ea = 1.54 eV, ΔE = -0.50 eV  (addition)

Start: C#CCOC#C.O/C=N\C(S)Cl
1. C#COCC(=C)C(O)/N=C(/S)Cl; Ea = 1.53 eV, ΔE = -1.60 eV  (addition)
2. C#CCOC(=C)C(O)/N=C(\S)Cl; Ea = 1.64 eV, ΔE = -2.07 eV  (addition)